Computed reactions, easiest found (gas phase, no zero-point energy; products apart; from a machine-learned potential, ±0.7 kcal/mol)

reaction, reaction energy, barrier (kcal/mol)
CC=C=CO/C(=N/C)SC >> CC=C=CN(C)C(=O)SC  -26.2  43.9
CC=C=CO/C(=N/C)SC >> C.C=NC(=S)OC=C=CC  15.1  72.3